Calculated reactions (gas phase, no zero-point energy; relative to separate molecules; machine-learned potential, ±0.9 kcal/mol)

CC1=N[C:1]OC1.N=[C:2]1C[C:3]12C[S:4]2 → CC1=N/[C:1](=[C:3]2/C[C:2](=N)[S:4]C2)OC1 (two become one): broken C2–C3, C3–S4; formed C1–C3, C2–S4; Ea = 16 kcal/mol, energy change -116 kcal/mol